Computed reactions, easiest found (electronic energies, gas phase; products apart; closed-shell steps only; machine-learned potential)

From C[C@@H]1NN[C@@]1(C)C#CF

| product | barrier (eV) | reaction energy (eV) |
|---|---|---|
| CC(=N)C#CF.CC=N | 2.13 ± 0.09 | -0.69 ± 0.03 |
| C=CNNC(C)=C=CF | 2.59 ± 0.03 | -0.92 ± 0.03 |
| C=C(C#CF)C(C)NN | 2.98 ± 0.03 | -0.28 ± 0.03 |
| C=CC(C)(C#CF)NN | 3.18 ± 0.03 | -0.13 ± 0.03 |

From C[BH2-]/[NH+]=C(/C)S

| product | barrier (eV) | reaction energy (eV) |
|---|---|---|
| CBNC(C)=S.[H][H] | 0.40 ± 0.02 | -0.20 ± 0.02 |
| C/[BH-]=N/C(C)=[SH+].[H][H] | 2.02 ± 0.02 | 0.87 ± 0.02 |
| BNC(C)(C)S | 2.13 ± 0.02 | -0.78 ± 0.02 |
| C.[BH2-]=NC(C)=[SH+] | 2.23 ± 0.02 | 0.75 ± 0.02 |
| C=C(S)NBC.[H][H] | 3.67 ± 0.02 | 0.36 ± 0.02 |

From FC(F)(F)[C+]1C=CC2(C=C1)CC2

| product | barrier (eV) | reaction energy (eV) |
|---|---|---|
| C[CH+]c1ccc(C(F)(F)F)cc1 | 1.35 ± 0.04 | -0.40 ± 0.04 |